Isomers, calculated energies in kJ/mol (electronic energies, gas phase; best shapes found)

C=C(/C=C/OC)ON=O  0
C=C(/C=C/OC)[N+](=O)[O-]  11 ± 3
COC1C=C([N+](=O)[O-])C1  59 ± 3
C=C=CC(OC)ON=O  61 ± 3

---

Cc1sc([O-])n[n+]1CF  0
CC1(CF)N=NC(=O)S1  12 ± 3
C/C(=N/N=C=O)SCF  48 ± 3

---

C/C=C\C=C\OC  0
C=C/C=C/COC  16 ± 1
COCC1C=CC1  62 ± 1

---

O=C1N(O)P(O)C12CO2  0
O=CC(PO)C(=O)N=O  58 ± 9
O=NC(=O)/C(CO)=P/O  65 ± 9
O=NC(=O)/C(CO)=P\O  85 ± 9
[O-]C1=N[OH+]P(O)C12CO2  112 ± 9
O=NC(=O)C1(PO)CO1  159 ± 9
O=N[C@@]1(O)OP[C@]12CO2  189 ± 9

---

C=CC(OC(=O)CS(C)=O)SC  0
C=CC(O/C([O-])=C/[S+](C)O)SC  67 ± 4
CSC1OC([O-])=C[S+](C)OC1C  70 ± 4
C=CC(O/C(O)=C/S(C)=O)SC  71 ± 4
C=CC(O/C([O-])=C\[S+](C)O)SC  77 ± 4
C=CC(OC(=O)C[S+]([CH2-])O)SC  122 ± 4
C=CC(OC1(O)C[S+]([CH2-])O1)SC  173 ± 4

---

C=C/C(C)=C/C=C\F  0
C=CC(=C)/C=C/CF  26 ± 2
C=CC1=CC(CF)C1  47 ± 2
FC/C=C/C1=CCC1  51 ± 2

---

C=C1NN=CC1(C)C(=O)F  0
C[C@@]1(C(=O)F)C=NN2C[C@@H]21  71 ± 3
C=C1N=N[C@@H]2[C@@](O)(F)[C@]12C  139 ± 3
C[C@@]12C=NN=C1C[C@@]2(O)F  146 ± 3
C=C1NN[C]C1(C)C(=O)F  163 ± 3

---

C1=CCC2C=CSC2=C1  0
C=C/C=C\c1cccs1  3 ± 3
C=C=C/C=C1\CC=CS1  134 ± 3
C1=C/C=C\SC/C=C/C=1  251 ± 3

---

N/C=C/COC(=O)CCCl  0
C=CC(N)OC(=O)CCCl  2 ± 3
C[C@@H]1O/C(=C/CCl)O[C@@H]1N  55 ± 3
C=CC(N)O/C(O)=C\CCl  108 ± 3

---

C=C(/C=C\C#N)OC  0
COC1=CC(C#N)C1  31 ± 2
C=C(C=C=C=N)OC  159 ± 2
COC1=CC=C=NC1  197 ± 2